Isomers, calculated energies in kJ/mol (electronic energies, gas phase; best shapes found; ±3 kJ/mol)

C=C(C#N)[C@@H]1CO[C@@H](C)C1 < C=C1C(=N)[C@]2(C)C[C@H]1CO2 < C=C1CC(CO)C(=C)C1=N < C=C1CC(C(=C)C=N)CO1
0, 17, 44, 60

CC1=NC(=O)[C@]2(O)S[C@@H]2C1 < CC1=CC(S)C(=O)C(O)=N1 < CC1=NC(=O)C(=O)C(S)C1 < CC1=N[C@]2(O)S[C@H](C1)C2=O < CC(=N)CC1SC(=O)C1=O < CC1=[NH+]C(=O)C(=O)C([S-])C1 < C/C(CC=S)=N/C(O)=C=O
0, 11, 16, 34, 35, 90, 187

COC(C)(P)OC(N)=O < COC(C)(OC=N)[PH2]=O < COC(C)(OC=O)[PH2]=N < CO[C@@]1(C)O[C@H](O)N=[PH2]1 < CO[C@](C)(P)O[C@H]1NO1
0, 39, 120, 140, 325

CN1CNC(=O)C1=N < CN1CN=C(O)C1=N < CN(C=N)CN=C=O < CNCNC(=O)C#N < CN(C#N)CNC=O < CN(C=N)C(=N)C=O
0, 9, 22, 35, 42, 77